Easiest computed reactions found for C=CCCl, by partner (gas phase, no zero-point energy; relative to the pair in contact; products in contact; from a machine-learned potential, ±0.5 kcal/mol)

barrier and reaction energy in kcal/mol
methoxymethyl cation → C=[O+]CCCCCl   2.6   -23.8
hydroxide → O.[CH2-]/C=C\Cl   2.0   -5.5
fluoride → C=C=C.F.[Cl-]   7.8   -5.7
hydronium → CC([OH2+])CCl   14.6   -10.6
dihydrogen phosphate → C=CCOP(=O)(O)O.[Cl-]   23.4   -19.1
hydroperoxide ion → C=C[CH-]Cl.OO   5.5   -0.9
tert-butyl cation → CC(C)(C)C[CH+]CCl   0.9   -1.2
azide ion → C=CCN=[N+]=[N-].[Cl-]   15.4   -11.7
acetaldehyde enolate → C=CCCC=O.[Cl-]   13.5   -43.9
nitronium → O=[N+](O)C/C=C\Cl   2.3   -37.4